Easiest reactions found, calculated (gas phase, electronic energies; reactants and products apart; closed-shell steps only; machine-learned potential)

**C=C(N)C1(N(F)S)CON1C**
→ CC(=N)C1(N=S)CON1C.F: energy change -103 ± 9 kJ/mol, activation energy 79 ± 3 kJ/mol  (loss of hydrogen fluoride)
→ C=C(N)/C(=N/C)N(F)S.C=O: energy change -111 ± 3 kJ/mol, activation energy 166 ± 9 kJ/mol  (retro-[2+2] cycloaddition)
→ C=NC(CO)(C(=C)N)N(F)S: energy change -167 ± 3 kJ/mol, activation energy 169 ± 9 kJ/mol
→ C=C(N)/C(=N\C)N(F)S.C=O: energy change -115 ± 3 kJ/mol, activation energy 188 ± 9 kJ/mol  (retro-[2+2] cycloaddition)

**C=C(C(C)=O)C(C)C**
→ C=C(O)C(=C)C(C)C: energy change +50 ± 1 kJ/mol, activation energy 283 ± 1 kJ/mol  ([1,3] hydrogen shift)

**C[C@@H]1C=C[C@]2(F)ON12**
→ CC(=N)/C=C\C(=O)F: energy change -204 ± 2 kJ/mol, activation energy 153 ± 2 kJ/mol
→ C/N=C/C=C\C(=O)F: energy change -182 ± 2 kJ/mol, activation energy 212 ± 9 kJ/mol
→ CC1=NOC(F)=CC1: energy change -50 ± 2 kJ/mol, activation energy 249 ± 2 kJ/mol

**CP1C=CC=CO1**
→ C/P=C\C=C/C=O: energy change +99 ± 2 kJ/mol, activation energy 131 ± 2 kJ/mol  (ring opening)
→ CC1C=CC=PO1: energy change +8 ± 2 kJ/mol, activation energy 234 ± 2 kJ/mol  ([1,5] shift of a group)
→ C=P/C=C\CC=O: energy change +124 ± 2 kJ/mol, activation energy 258 ± 2 kJ/mol
→ C1=CC2CP2OC1: energy change +41 ± 2 kJ/mol, activation energy 275 ± 9 kJ/mol
→ C[C@@H]1[C@@H]2C=PO[C@H]12: energy change +65 ± 2 kJ/mol, activation energy 296 ± 3 kJ/mol

**OC1=NCCCC1F**
→ O=C1NCCCC1F: energy change -39 ± 2 kJ/mol, activation energy 147 ± 2 kJ/mol  ([1,3] hydrogen shift)
→ F.OC1=CCCC=N1: energy change +70 ± 2 kJ/mol, activation energy 314 ± 3 kJ/mol  (loss of hydrogen fluoride)
→ C=C.C=N/C(O)=C\F: energy change +263 ± 2 kJ/mol, activation energy 321 ± 2 kJ/mol  (retro-[4+2] cycloaddition)
→ O=C=NCCCCF: energy change +5 ± 2 kJ/mol, activation energy 374 ± 2 kJ/mol
→ C=C[C@@H](F)[C@@H](O)N=C: energy change +140 ± 2 kJ/mol, activation energy 421 ± 2 kJ/mol

**NC1=C(F)[SiH2]1.O=C1[C@@H]2N[Si@H]12**
→ N[C@H]1[SiH2][C@]1(F)OC1=C[NH+]=[Si-]1: energy change -83 ± 3 kJ/mol, activation energy 156 ± 4 kJ/mol

**C#CCC(N)C(C)(C)CO**
→ C=C=C.CC(C)(C=N)CO: energy change +61 ± 3 kJ/mol, activation energy 210 ± 3 kJ/mol
→ C=C1CC(C(C)(C)CO)N1: energy change -46 ± 3 kJ/mol, activation energy 311 ± 3 kJ/mol
→ CC1(C)COC=CCC1N: energy change -105 ± 3 kJ/mol, activation energy 331 ± 3 kJ/mol
→ C#CCC(N)C(C)C.C=O: energy change +81 ± 3 kJ/mol, activation energy 385 ± 3 kJ/mol  (loss of formaldehyde)
→ C#C/C=C/N.CC(C)CO: energy change +72 ± 3 kJ/mol, activation energy 430 ± 3 kJ/mol

**CC=C=NCN.OC1ON=C1S**
→ C/C=C(\NCN)SC1=NOC1O: energy change -130 ± 4 kJ/mol, activation energy 49 ± 4 kJ/mol  (addition)
→ C/C=C/N(CN)SC1=NOC1O: energy change -75 ± 4 kJ/mol, activation energy 295 ± 4 kJ/mol  (addition)

**CC#CO/C(C)=C(\CC)CF**
→ C=C=C1O[C@@]1(C)[C@H](CC)CF: energy change +17 ± 3 kJ/mol, activation energy 273 ± 3 kJ/mol
→ C=C=C(CC)CF.CC#CO: energy change +121 ± 3 kJ/mol, activation energy 297 ± 4 kJ/mol

**CC(C)C(C)N(C)N=O**
→ C/N=C(/C)C(C)C.N=O: energy change +131 ± 9 kJ/mol, activation energy 243 ± 3 kJ/mol
→ C/N=N\O.C=CC(C)C: energy change +98 ± 3 kJ/mol, activation energy 273 ± 3 kJ/mol
→ C/N=C/C(C)C.CN=O: energy change +117 ± 3 kJ/mol, activation energy 329 ± 3 kJ/mol

**C/C(C=O)=C/N**
→ C/C(C=N)=C/O: energy change +21 ± 2 kJ/mol, activation energy 41 ± 2 kJ/mol  ([1,5] hydrogen shift)
→ CC1=COC1N: energy change +124 ± 2 kJ/mol, activation energy 208 ± 2 kJ/mol  (ring closure (ring of 4))
→ CC(=C=O)C=N.[H][H]: energy change +165 ± 2 kJ/mol, activation energy 270 ± 2 kJ/mol  (loss of hydrogen)
→ C=C(C=N)C=O.[H][H]: energy change +178 ± 2 kJ/mol, activation energy 456 ± 2 kJ/mol  (loss of hydrogen)

**COC1C=CC1(C)C**
→ CO/C=C/C=C(C)C: energy change -54 ± 1 kJ/mol, activation energy 120 ± 1 kJ/mol  (ring opening)
→ C=O.CC1(C)C=CC1: energy change +47 ± 1 kJ/mol, activation energy 229 ± 1 kJ/mol  (loss of formaldehyde)